Loss of methane: 10 computed examples (gas phase, electronic energies; products apart; closed-shell steps only; from a machine-learned potential)

(reaction energy, barrier; kJ/mol)
- CC(C)OC(=C=O)C(C)(C)O → C.CC(=O)C(=C=O)OC(C)C: +8 ± 2, 349 ± 2
- CSC[C@@]1(C)NSCC[C@H]1C → C.CSCC1=NSCCC1C: +43 ± 3, 425 ± 3
- CCCC[Si](C)(C)C → C.C=[Si](C)CCCC: +214 ± 2, 394 ± 2
- CNC(C)C(C)(C)CF → C.C/N=C/C(C)(C)CF: +44 ± 3, 349 ± 9
- C[C@@H](CF)CC1=C[C@@H]1C → C.CC(C=C1C=C1)CF: +112 ± 3, 378 ± 3
- C/C(CF)=C(/CN)C1(C)CN1 → C.C/C(CF)=C(/CN)C1=CN1: +237 ± 3, 418 ± 9
- CO[C@@H](C)[C@@H](N)CN → C.C[C@@H]1O[C@]1(N)CN: +50 ± 2, 356 ± 2
- C/N=N\C=C(C)C → C.CC(C)=[C-][N+]#N: +125 ± 2, 227 ± 9
- CN/C(C)=C/SC → C.C=C(C=S)NC: +55 ± 2, 273 ± 9
- CCB(O)O → C.OB1CO1: +226 ± 1, 453 ± 1